Calculated relative energies of isomers, kJ/mol (gas phase, electronic energies; best shapes found; from a machine-learned potential, ±1.8 kJ/mol)

N=C(F)C=C=O  0
NC(F)=C=C=O  48
NC#CC(=O)F  60
N=C(F)C#CO  152